Lowest calculated barriers found (electronic energies, gas phase; products apart; machine-learned potential)

Start: C/C(C#CC1(Cl)CC1)=C/CO
* CC(=C=CC1(Cl)CC1)/C=C/O, barrier 44.9 ± 0.8 kcal/mol, ΔE = -5.3 ± 0.8 kcal/mol
* C=CC(C)=C=C(O)C1(Cl)CC1, barrier 62.2 ± 0.8 kcal/mol, ΔE = -3.5 ± 0.8 kcal/mol
* CC1=C=C=C(Cl)CCC1CO, barrier 64.6 ± 2.1 kcal/mol, ΔE = 5.7 ± 0.8 kcal/mol
* C=C(C)C#CC1(Cl)CC1.C=O, barrier 71.8 ± 2.1 kcal/mol, ΔE = 20.2 ± 0.8 kcal/mol
* C[C@H](C#CC1(Cl)CC1)[C@H]1CO1, barrier 74.7 ± 0.8 kcal/mol, ΔE = 14.4 ± 0.8 kcal/mol
* C=C=C(C)C#CC1(Cl)CC1.O, barrier 78.5 ± 0.8 kcal/mol, ΔE = 24.6 ± 0.8 kcal/mol

Start: [SiH3]C1(Cl)CO1
* Cl[SiH2]C1CO1, barrier 38.2 ± 0.4 kcal/mol, ΔE = -35.7 ± 0.3 kcal/mol
* O=C([SiH3])CCl, barrier 45.2 ± 0.4 kcal/mol, ΔE = -18.6 ± 0.3 kcal/mol
* O=CC([SiH3])Cl, barrier 53.5 ± 2.0 kcal/mol, ΔE = -22.0 ± 0.3 kcal/mol
* Cl.[SiH2]=C1CO1, barrier 61.5 ± 0.3 kcal/mol, ΔE = 42.8 ± 0.4 kcal/mol
* OCC(=[SiH2])Cl, barrier 63.6 ± 0.3 kcal/mol, ΔE = 7.2 ± 0.3 kcal/mol